Lowest calculated barriers found (electronic energies, gas phase; reactants and products apart; from a machine-learned potential)

{"reactant": "C/C=C(\\C)N(C)OCCC", "reactions_kcal_mol": [{"product": "C=N/C(C)=C/C.CCCO", "barrier": 54.0, "reaction_energy": -16.9, "error": 0.7}, {"product": "CCCO[C@]1(C)[C@@H](C)N1C", "barrier": 55.0, "reaction_energy": -21.3, "error": 2.1}]}
{"reactant": "CSCC(=O)Cl.c1ccncc1", "reactions_kcal_mol": [{"product": "CSCC(=O)N1C=CC=CC1Cl", "barrier": 11.7, "reaction_energy": -0.6, "error": 0.9}, {"product": "CS[C@H](C(=O)Cl)[C@H]1C=CCC=N1", "barrier": 63.5, "reaction_energy": 9.0, "error": 0.9, "type": "addition"}]}